Calculated relative energies of isomers, kcal/mol (electronic energies, gas phase; best shapes found; from a machine-learned potential)

isomer,energy
C=C(SC)/C(Cl)=N/C,0.0
C=C(Cl)/C(=N/C)SC,4.0 ± 0.6
C=CC(Cl)(N=C)SC,8.9 ± 0.6
C=C(C(=S)Cl)N(C)C,9.8 ± 0.6
C=C1N(C)C1(Cl)SC,31.1 ± 0.6
C[NH+]1[C-]2CCSC21Cl,48.6 ± 0.6
C=C([N-]C)/C(Cl)=[S+]/C,53.5 ± 2.1

isomer,energy
C=NCC(=O)N=C=O,0.0
C=[N+]1CC(=O)C([O-])=N1,34.2 ± 0.6
O=C1CN2CC(=O)N12,46.4 ± 0.6
O=C=CN1CC(=O)N1,52.4 ± 0.6
O=C=CN1CC(O)=N1,63.6 ± 0.6

isomer,energy
O=C1CCOCC1S,0.0
O=C1CCOC1CS,1.0 ± 0.6
C[C@@H]1OC[C@@H](S)C1=O,1.2 ± 0.6
C=C(S)C(=O)CCO,8.6 ± 0.6
O[C@@]12CCOC[C@@H]1S2,10.0 ± 0.6
COCCC(=O)C=S,23.5 ± 0.6

isomer,energy
CNC(C)/C=C/N([SiH3])C=S,0.0
CNC(C)/C([SiH3])=C\NC=S,4.4 ± 0.8
CNC(C)/C([SiH3])=C/NC=S,8.9 ± 0.8
CN[C@@H](C)[C@H]([SiH3])/C=N/C=S,19.9 ± 0.8
CN[C@@]1(C)[C@H]([SiH3])[C@@H]1/N=C\S,26.9 ± 0.8